Calculated reactions (gas phase, no zero-point energy; relative to separate molecules; closed-shell steps only)

Start: CC(=O)OC/C(N)=C\N
→ CC1(O)N/C(=C/N)CO1: barrier 48.0 ± 0.7 kcal/mol
→ CC(=O)N/C=C(/N)CO: barrier 50.0 ± 0.6 kcal/mol
→ C[C@]1(O)OCC(=N)[C@@H]1N: barrier 56.9 ± 0.7 kcal/mol
→ CC(=O)O/C=C(\N)C=N.[H][H]: barrier 65.2 ± 0.7 kcal/mol
→ C[C@H]1OCC(=N)[C@@H](N)O1: barrier 69.2 ± 0.7 kcal/mol
→ CC(=O)O/C=C(\[NH3+])[CH-]N: barrier 69.7 ± 0.6 kcal/mol
→ C=C(O)OC/C(N)=C\N: barrier 76.7 ± 0.6 kcal/mol
→ CC(=O)OC[C@H]1N[C@@H]1N: barrier 79.5 ± 0.6 kcal/mol
→ C[C@]1(O)OC=C(N)[C@H]1N: barrier 85.8 ± 0.7 kcal/mol
→ CC(=O)OCC(=N)C=N.[H][H]: barrier 102.7 ± 0.6 kcal/mol

---

Start: C=CO.O=P(O)(O)OCCF
→ CC=O.O=P(O)(O)OCCF: barrier 10.1 ± 0.8 kcal/mol
→ C=COP(O)(O)(O)OCCF: barrier 16.5 ± 0.8 kcal/mol
→ CC(O)OP(=O)(O)OCCF: barrier 19.0 ± 0.8 kcal/mol

---

Start: C=C1[C@H]2O[C@@H]2OP(Br)N1C
→ C=C1CC(=O)OP(Br)N1C: barrier 16.1 ± 0.7 kcal/mol
→ C=C1C(=O)COP(Br)N1C: barrier 21.1 ± 0.7 kcal/mol
→ C=C(C1OC1=O)N(C)PBr: barrier 54.9 ± 0.9 kcal/mol

---

Start: C[C@H](Cl)[C@@]12CNN1CCC2=O
→ CC(Cl)C1=C([O-])CCN=[NH+]C1: barrier 44.5 ± 2.1 kcal/mol
→ C[C@H](Cl)[C@@]12CNN1CC=C2O: barrier 75.5 ± 0.8 kcal/mol

---

Start: C=C(C)COP(=O)(O)O.CN=[N+]=[N-]
→ CN1CC(C)(COP(=O)(O)O)N=N1: barrier 20.0 ± 0.9 kcal/mol

---

Start: CC(C)=C(N)CC(=N)N
→ CC(C)=C(N)C=C(N)N: barrier 65.8 ± 0.6 kcal/mol
→ CC(C)=C(N)/C=C(\[NH-])[NH3+]: barrier 74.8 ± 0.6 kcal/mol

---

Start: CSC1(ON)C=C1C(C)=S
→ C=[S+]C1(ON)C/C1=C(/C)[S-]: barrier 38.5 ± 0.7 kcal/mol
→ C=S.CC(=S)C1C=C1ON: barrier 47.0 ± 0.7 kcal/mol
→ CS[C@]12ON[C@H]1[C@@H]2C(C)=S: barrier 53.8 ± 0.7 kcal/mol

---

Start: COC(CCl)=C1[C@H](C)[C@H]1C
→ C=C(OC)C1=C(C)C1C.Cl: barrier 53.2 ± 0.7 kcal/mol
→ C[C@@H]1[C@@H](C)C1(C)C(=O)CCl: barrier 74.5 ± 0.7 kcal/mol